CC/C=C/C#N with 12 partners: lowest computed barriers found (gas phase, no zero-point energy; relative to separate molecules; closed-shell steps only; ±3 kJ/mol)

| partner | products | barrier (kJ/mol) | reaction energy (kJ/mol) |
|---|---|---|---|
| methanethiol | CCC(C=C=N)SC | 177 | 19 |
| methylenetrimethylphosphorane | CCC1CP(C)(C)(C)C1C#N | 34 | -75 |
| methylborane | CBC(C#N)CCC | -7 | -143 |
| phosphine | CCC(P)CC#N | 200 | -92 |
| hydrogen cyanide | C/C=C/C(C#N)C=N | 151 | -26 |
| 2-methoxybutadiene | CC[C@@H]1CC(OC)=CC[C@H]1C#N | 101 | -177 |
| ozone | CC[C@@H]1OOO[C@H]1C#N | 23 | -210 |
| phenol | CC[C@@H]1[C@@H](C#N)[C@H]2C=C[C@]1(O)C=C2 | 154 | 22 |
| methanol | CCC(CC#N)OC | 193 | -69 |
| methyl vinyl ether | C/C=C/[C@@H](C#N)[C@@H](C)OC | 157 | -90 |
| ethanol | CCCC(C#N)OCC | 252 | -57 |
| hydrogen fluoride | CC/C=C/C(=N)F | 190 | -20 |